Computed activation energies (electronic energies, gas phase; relative to separate molecules; closed-shell steps only)

Reactant: C=C1[C@](C)(N)[C@@]1(O)NC
Product: CNC(=O)/C(C)=C(\C)N
Barrier: 20.2 ± 0.6 kcal/mol

Reactant: C=C1[C@](C)(N)[C@@]1(O)NC
Product: C=C1/C(=N\C)C1(C)N.O
Barrier: 64.5 ± 0.6 kcal/mol

Reactant: C=C1[C@](C)(N)[C@@]1(O)NC
Product: C=C1/C(=N/C)C1(C)N.O
Barrier: 69.3 ± 0.6 kcal/mol

Reactant: NNCOCC(=O)F
Product: NN1COCC1(O)F
Barrier: 36.4 ± 0.6 kcal/mol

Reactant: NNCOCC(=O)F
Product: C=NN.O=C(F)CO
Barrier: 47.7 ± 0.6 kcal/mol

Reactant: NNCOCC(=O)F
Product: C=C(O)F.NNC=O
Barrier: 71.4 ± 0.6 kcal/mol

Reactant: CC(=O)C(F)(CO)C(F)=S
Product: C/C(O)=C(\F)C(F)=S.C=O
Barrier: 39.2 ± 0.7 kcal/mol

Reactant: CC(=O)C(F)(CO)C(F)=S
Product: C=O.CC(=O)/C(F)=C(/F)S
Barrier: 43.2 ± 0.7 kcal/mol

Reactant: CC(=O)C(F)(CO)C(F)=S
Product: C=O.CC(=O)/C(F)=C(\F)S
Barrier: 43.8 ± 0.7 kcal/mol

Reactant: CC(=O)C(F)(CO)C(F)=S
Product: CC(=O)[C@]1(F)CO[C@]1(F)S
Barrier: 44.8 ± 0.7 kcal/mol

Reactant: CC(=O)C(F)(CO)C(F)=S
Product: C[C@]1(O)OC[C@@]1(F)C(F)=S
Barrier: 51.8 ± 0.7 kcal/mol

Reactant: CC(=O)C(F)(CO)C(F)=S
Product: CC(=O)C1(F)COC1=S.F
Barrier: 54.2 ± 0.7 kcal/mol

Reactant: CC(=O)C(F)(CO)C(F)=S
Product: CC(=O)/C(=C\O)C(F)=S.F
Barrier: 63.9 ± 0.8 kcal/mol

Reactant: CC(=O)C(F)(CO)C(F)=S
Product: C=C(O)C(F)(CO)C(F)=S
Barrier: 73.3 ± 0.7 kcal/mol

Reactant: COC/C=C/N.N#CC(=N)CN
Product: COCC(C=N)C(=N)C(=N)CN
Barrier: 31.8 ± 0.8 kcal/mol

Reactant: COC/C=C/N.N#CC(=N)CN
Product: COCC(CN)/N=C(/C#N)CN
Barrier: 61.7 ± 0.8 kcal/mol

Reactant: C/N=C/CCF.C1=CNOCC1
Product: C=N[C@H](CCF)[C@@H]1CCONC1
Barrier: 40.9 ± 0.8 kcal/mol

Reactant: N#COC(O)=C1CC1
Product: N=C=O.O=C=C1CC1
Barrier: 26.2 ± 0.6 kcal/mol

Reactant: N#COC(O)=C1CC1
Product: N#COC(=O)C1CC1
Barrier: 49.6 ± 0.6 kcal/mol

Reactant: N#COC(O)=C1CC1
Product: O=C=NCCC#CO
Barrier: 55.2 ± 0.6 kcal/mol

Reactant: C[C@H](SNO)[C@](O)(F)S
Product: CC(SNO)C(O)=S.F
Barrier: 36.6 ± 0.6 kcal/mol

Reactant: C[C@H](SNO)[C@](O)(F)S
Product: CC(SNO)C(=O)S.F
Barrier: 40.1 ± 0.6 kcal/mol

Reactant: C[C@H](SNO)[C@](O)(F)S
Product: CC(SNO)C(=O)F.S
Barrier: 45.5 ± 0.6 kcal/mol

Reactant: C[C@H](SNO)[C@](O)(F)S
Product: CC(SNO)C(F)=S.O
Barrier: 48.2 ± 0.6 kcal/mol

Reactant: C[C@H](SNO)[C@](O)(F)S
Product: C/C(SNO)=C(\O)S.F
Barrier: 59.9 ± 0.6 kcal/mol

Reactant: O=C1OC2CN12.OC1(F)NC1=S
Product: N=C([S-])C(=O)F.O=C1OC2C[NH+]12
Barrier: -4.4 ± 0.9 kcal/mol

Reactant: C=C1OC1=S.N=N[C@H]1C[C@H]1F
Product: N=[N+](CC1=C([S-])O1)[C@H]1C[C@H]1F
Barrier: 27.3 ± 0.8 kcal/mol

Reactant: C=C1OC1=S.N=N[C@H]1C[C@H]1F
Product: F[C@@H]1CC=NNC[C@]12OC2=S
Barrier: 54.5 ± 0.8 kcal/mol

Reactant: C=C1CCC2CN=C12
Product: C=NC1=CCCC1=C
Barrier: 24.6 ± 0.6 kcal/mol

Reactant: C=C1CCC2CN=C12
Product: CC1=C2N=CC2CC1
Barrier: 70.0 ± 0.6 kcal/mol

Reactant: C=C/C(C#CCC)=C/O
Product: CC=C=C1/C(=C\O)C1C
Barrier: 64.2 ± 0.4 kcal/mol

Reactant: C=C/C(C#CCC)=C/O
Product: C=CC(=C=C=CC)CO
Barrier: 82.3 ± 0.4 kcal/mol

Reactant: C=C/C(C#CCC)=C/O
Product: C#C.CCC=C=C=CO
Barrier: 86.3 ± 0.5 kcal/mol

Reactant: CC(=C=O)C1SC1(C)C
Product: CC(=C=O)C(S)=C(C)C
Barrier: 54.4 ± 2.1 kcal/mol

Reactant: CC(=C=O)C1SC1(C)C
Product: C=C(C)C(S)C(C)=C=O
Barrier: 57.6 ± 0.6 kcal/mol

Reactant: CC(=C=O)C1SC1(C)C
Product: C[C@H]1C(=O)C[C@]2(C)S[C@H]12
Barrier: 63.4 ± 0.6 kcal/mol

Reactant: CC(=C=O)C1SC1(C)C
Product: CC(=O)/C(C)=C\C(C)=S
Barrier: 65.0 ± 0.7 kcal/mol

Reactant: CC(=C=O)C1SC1(C)C
Product: CC1=C=[O+]C(C)(C)C1[S-]
Barrier: 70.1 ± 2.1 kcal/mol